Computed reactions and barriers (gas phase, no zero-point energy; relative to the pair in contact; products in contact; ±0.03 eV)

O=C(OCCO)[O:1][CH3:2].[Br-:3]>>O=C(OCCO)[O-:1].[CH3:2][Br:3]
broken O1–C2; formed C2–Br3
energy change 0.30 eV; barrier 0.86 eV

COC(=O)[O:2][CH2:1]CO.[Br-:3]>>COC([O-])=[O:2].OC[CH2:1][Br:3]
broken C1–O2; formed C1–Br3
energy change 0.21 eV; barrier 2.49 eV